Computed barriers for different R in [R]CN with furan (addition) (gas phase, no zero-point energy; relative to separate molecules; closed-shell steps only; lowest routes found; machine-learned potential, ±0.7 kcal/mol)

R = acetyl: CC(=O)CN.c1ccoc1 → CC(=O)CNC1CC=CO1

| R | barrier (kcal/mol) | reaction energy (kcal/mol) |
|---|---|---|
| 4-chlorophenyl | 60.1 | -5.7 |
| phenyl | 58.4 | -7.1 |
| carboxy | 60.1 | -5.9 |
| acetyl | 58.0 | -6.4 |
| bromo | 65.2 | -4.8 |